Isomers by computed energy, kJ/mol (gas phase, no zero-point energy; best shapes found; machine-learned potential, ±3 kJ/mol)

CS(=O)C1C=COC(CF)CC1  0
C=CC(CF)OC/C=C/S(C)=O  97
C=CC(CF)OC/C=C/OSC  121
C=CC(CF)OC/C=C/[S+]([CH2-])O  231

---

C[C@@H](N=N)[Si@](C)(C=S)CO  0
C[C@H]1N=N[Si@]1(C)COCS  14
CO[C@@H](S)[Si@]1(C)N=N[C@@H]1C  16
C[C@@H](N=N)[Si@@]1(C)CO[C@H]1S  25

---

CC/C(CC=S)=C(C)/C=N/C  0
CC/C(CC=S)=C(C)/C=N\C  24
CCC1(C(C)=C=NC)CCS1  29
C/C=C(/CCS)C(C)=C=NC  37

---

C=CCCC(F)(F)Br  0
CC/C=C/C(F)(F)Br  1
FC(F)(CBr)C1CC1  9
FC(F)(Br)CC1CC1  23
FCC[C@@H]1C[C@@]1(F)Br  72

---

CS(=O)C1C=COC(B(O)O)CC1  0
C=CC(OC/C=C\S(C)=O)B(O)O  104
C=CC(OC/C=[C-]\[S+](C)O)B(O)O  284

---

CN[C@@]1(F)C[C@@H](O)C1=O  0
CN[C@@]1(F)C[C@]1(O)C=O  23
CNC1(F)CC(O)=C1O  27
CN1[C@]2(O)[C@H](O)C[C@]12F  112